Computed reactions, easiest found (gas phase, no zero-point energy; products in contact; closed-shell steps only; ±3 kJ/mol)

**CN(C)COP(=O)([O-])O**
  CN(C)CO.O=P(=O)[O-]   barrier 168 kJ/mol, ΔE = 78 kJ/mol
  CN(C)C1OP1([O-])(O)O   barrier 253 kJ/mol, ΔE = 249 kJ/mol
  CN1COP([O-])(O)(O)C1   barrier 258 kJ/mol, ΔE = 166 kJ/mol
  C=NC.COP(=O)([O-])O   barrier 391 kJ/mol, ΔE = 57 kJ/mol

**NCOP(=O)([O-])O**
  C=N.O=P([O-])(O)O   barrier 108 kJ/mol, ΔE = 39 kJ/mol
  NCO.O=P(=O)[O-]   barrier 189 kJ/mol, ΔE = 90 kJ/mol
  NC=O.[O-]P(O)O   barrier 427 kJ/mol, ΔE = 157 kJ/mol

**O=P([O-])(O)OCc1ccncc1**
  O=P(O)(O)OC=C1C=C[N-]C=C1   barrier 132 kJ/mol, ΔE = 129 kJ/mol  ([1,4] hydrogen shift)
  O=P1([O-])OCC2=CC=NC(C2)O1   barrier 296 kJ/mol, ΔE = 156 kJ/mol
  [O-]P1(O)(Oc2ccncc2)CO1   barrier 337 kJ/mol, ΔE = 248 kJ/mol
  [CH2-]OP(=O)(O)Oc1ccncc1   barrier 338 kJ/mol, ΔE = 324 kJ/mol  ([1,4] shift of a group)

**O=P([O-])(O)OCc1ccccc1**
  O=[PH](O)OC1C=CC=C/C1=C/[O-]   barrier 479 kJ/mol, ΔE = 193 kJ/mol